Calculated relative energies of isomers, kcal/mol (electronic energies, gas phase; best shapes found; ±0.7 kcal/mol)

Fc1ccc(C2CCC2)[nH]1  0.0
FC1=NC(C2CCC2)C=C1  5.2
FC1C=CC(C2CCC2)=N1  11.2